Calculated reaction path (electronic energies, gas phase; machine-learned potential, ±1.8 kJ/mol)

N=C=C(O)CS → N=CC1(O)CS1

11
reactant, positions in Å
N -1.4 0.7 -1.8
C -0.6 0.2 -1.0
C 0.2 -0.5 -0.3
O 1.3 -1.3 -0.8
C 0.2 -0.5 1.2
S -1.0 0.6 2.0
H -1.2 1.7 -2.1
H 1.1 -1.4 -1.7
H -0.0 -1.5 1.6
H 1.2 -0.2 1.6
H -0.4 1.7 1.6

11
transition state, 116 kJ/mol above the reactant
N -1.0 0.8 -1.7
C -0.5 0.6 -0.6
C 0.3 -0.5 -0.1
O 1.0 -1.3 -0.9
C 0.3 -0.6 1.4
S -1.0 0.5 1.9
H -1.1 1.8 -1.9
H 0.7 -1.2 -1.8
H 0.1 -1.6 1.7
H 1.3 -0.3 1.7
H -0.6 1.3 0.5

11
product, -90 kJ/mol relative to the reactant
N -0.5 0.8 -1.8
C -0.2 0.8 -0.6
C -0.2 -0.5 0.2
O -0.4 -1.6 -0.6
C 0.7 -0.6 1.4
S -1.1 -0.3 1.8
H -0.5 1.7 -2.2
H -0.8 -1.2 -1.4
H 1.0 -1.6 1.6
H 1.4 0.2 1.6
H 0.1 1.7 -0.0

Changing bonds at start, saddle and product (Å; atoms numbered as listed): S6-H11 1.34, 1.65, 2.93; C2-H11 3.04, 1.31, 1.09; C3-S6 2.78, 2.59, 1.86